Calculated reactions, lowest barriers found (gas phase, no zero-point energy; reactants and products apart; closed-shell steps only; machine-learned potential)

reaction, reaction energy, barrier (kcal/mol)
NC(=O)C(=O)SC1=NNSC1 -> NC1(O)C(=O)SC2=CSNN21 | 15.8 ± 0.8 | 50.5 ± 0.8
NC(=O)C(=O)SC1=NNSC1 -> N=C(O)C(=O)SC1=NNSC1 | 13.9 ± 0.8 | 53.1 ± 0.8
NC(=O)C(=O)SC1=NNSC1 -> C=C(/N=[NH+]/[S-])SC(=O)C(N)=O | 22.9 ± 0.8 | 58.3 ± 2.1
NC(=O)C(=O)SC1=NNSC1 -> N=NC(C=S)SC(=O)C(N)=O | 15.9 ± 0.8 | 66.0 ± 0.8
CCN1CNC1N -> C=N.CC/N=C\N | 3.7 ± 0.5 | 43.9 ± 0.5
CCN1CNC1N -> C=NCC.N=CN | -0.2 ± 0.5 | 43.9 ± 0.5
CCN1CNC1N -> CCN(C=N)CN | -18.3 ± 0.5 | 53.8 ± 0.5
CCN1CNC1N -> C=N.CC/N=C/N | 2.0 ± 0.5 | 54.0 ± 0.5
F[C@@H]1[C@H]2CCCN12 -> FCC1CCC=N1 | -18.7 ± 0.5 | 57.2 ± 0.5
COC#CCC(=O)O -> C=C=COC.O=C=O | -13.1 ± 0.3 | 43.0 ± 0.3
COC#CCC(=O)O -> COc1ccc(O)o1 | -18.6 ± 0.3 | 69.0 ± 0.3
COC#CCC(=O)O -> COC#CC=C(O)O | 21.1 ± 0.3 | 69.4 ± 0.3
COC#CCC(=O)O -> COC1=C=CC(O)O1 | 29.7 ± 0.3 | 76.5 ± 0.3
C=CC(O)/N=C(/CN)N(O)Cl -> C=C/C(O)=N\C(CN)=N/O.Cl | -39.5 ± 0.8 | 35.6 ± 2.2
C=CC(O)/N=C(/CN)N(O)Cl -> C=CC(O)/N=C(/CN)N=O.Cl | -2.9 ± 2.1 | 36.5 ± 2.1
C=CC(O)/N=C(/CN)N(O)Cl -> C=C/C(O)=N/C(CN)=N\O.Cl | -39.9 ± 0.8 | 36.6 ± 2.1
C=CC(O)/N=C(/CN)N(O)Cl -> C=C.NC/C(=N/C=O)N(O)Cl | 5.1 ± 0.8 | 80.4 ± 0.8
CSC(C)=O.NOCOC=O -> CC(=O)NOCOC=O.CS | -0.7 ± 0.8 | 42.3 ± 0.8
CSC(C)=O.NOCOC=O -> CC(=O)SCC(O)OCON | -2.6 ± 0.8 | 79.0 ± 0.8
CSC(C)=O.NOCOC=O -> CS[C@@](C)(O)[C@@H](ON)OC=O | -5.2 ± 0.8 | 79.5 ± 0.8
CSC(C)=O.NOCOC=O -> COC(OCON)OC(C)=S | 22.9 ± 0.8 | 88.3 ± 0.8